Isomers by computed energy, kcal/mol (electronic energies, gas phase; best shapes found)

CS/C(F)=N\O  0.0
CS/C(O)=N\F  5.2 ± 0.4
CC1(F)SN1O  14.5 ± 0.4
CS/C(F)=[NH+]\[O-]  16.1 ± 0.4
C[SH+]/C(F)=N\[O-]  51.4 ± 0.5

CC(=O)c1ccnc(-c2ccc(Cl)cc2)n1  0.0
O=CCc1ccnc(-c2ccc(Cl)cc2)n1  6.7 ± 1.1
Clc1ccc(-c2nccc(C3CO3)n2)cc1  27.9 ± 1.1

COC(=O)c1ncccn1  0.0
O=C1OCN2C=CC=NC12  17.6 ± 0.7
CO/C([O-])=C1\N=CC=C=[NH+]1  38.1 ± 0.7
COC1C=NC(=C=O)N=C1  53.0 ± 0.7

C=C(CN)C(C)F  0.0
C=C(CF)C(C)N  2.2 ± 0.5
C/C=C(/CN)CF  3.1 ± 0.5
C=CC(CN)CF  4.7 ± 0.5
C[C@H]1[C@H](N)[C@@H]1CF  7.0 ± 0.5
CCC1(CF)CN1  11.3 ± 0.5

COCc1occc1F  0.0
COCC1=C(F)CC1=O  12.6 ± 0.6
COCC1(F)C=CC1=O  14.9 ± 0.6
COC[C@]12O[C@H]1C=C2F  59.9 ± 0.6
COCC1=C(F)[C@@H]2O[C@H]12  60.4 ± 0.6

C=C(O[SiH3])/C(O)=C/C(N)=O  0.0
NC(=O)C1CC(O[SiH3])=C1O  19.4 ± 0.7
NC(=O)CCC(=C=O)O[SiH3]  20.5 ± 0.7
N=C(O)C1CC(O[SiH3])=C1O  32.7 ± 0.7
N/C(O)=C1/CC(O[SiH3])=C1O  44.0 ± 0.7
N[C@]1(O)[C@@H]2C[C@@]1(O[SiH3])C2=O  53.2 ± 0.7
N[C@H]1O[C@]2(O)C(O[SiH3])=C[C@H]12  53.4 ± 0.7

C=C(C)C(=S)/C=C\C  0.0
C/C=C1/CC(C)=C1S  7.3 ± 0.6
CC#CC(S)=C(C)C  10.8 ± 0.6
C=C(C)C(S)=C=CC  14.4 ± 0.6
C=C(C)C1=C(CC)S1  23.1 ± 0.6
C=CC1=C(S)C1(C)C  29.0 ± 0.6

C=C1CC=C(OC=S)C1=O  0.0
C#CC(=O)/C(=C\C)OC=S  38.5 ± 0.7
C/C=C1/OC(=S)C=C=C1O  44.9 ± 0.7
C#CC1=C2O[C@H](O1)S[C@@H]2C  70.7 ± 0.7

C/C=C/C(C)C(=O)F  0.0
CC1=C[C@H](C)O[C@@H]1F  7.1 ± 0.6
C/C=C/C(C)=C(/O)F  18.0 ± 0.6
C=C[C@H]1[C@H](C)[C@@]1(O)F  32.0 ± 0.6

C#CC(C)(S)C(=C)C=O  0.0
C=C1SC1(C)C1=COC1  15.0 ± 0.6
C#CC1(C)SC12COC2  19.1 ± 0.6
C#CC(C)(S)C1=COC1  27.9 ± 0.6